Calculated relative energies of isomers, kcal/mol (gas phase, electronic energies; best shapes found)

isomer,energy
N#CSN1CC1Br,0
N=C1SN2[C@H](Br)[C@@H]12,8 ± 1
[NH-]C1=CC(Br)N=[S+]1,20 ± 2

isomer,energy
NCC1C=C=C(Br)C(F)=NO1,0
NC/C=C/C1=C(Br)C1(F)N=O,14 ± 1
NC/C=C\C1=C(Br)C1(F)N=O,16 ± 1
NCC1C#CC(Br)=C(F)NO1,16 ± 1
FC1=C(Br)C2=CC(C[NH2+]2)O[N-]1,22 ± 1

isomer,energy
NCC(C=O)CNC=O,0
NC/C(=C/O)CNC=O,5 ± 1
N/C=C(\C=O)CNCO,18 ± 1
C=C(CN)C(O)OC=N,22 ± 1

isomer,energy
C[Si](C)(C)O/C=C\S(C)(=O)=O,0
C[Si](C)(C)OS(C)(=O)=CC=O,17 ± 1
C=S(=O)(O)/C=C\O[Si](C)(C)C,48 ± 1